Computed activation energies (electronic energies, gas phase; from a machine-learned potential, ±0.6 kcal/mol)

C[CH:1](CC1CC1)[CH:2]=[N+:3]=[N-]>>C[C:1](CC1CC1)=[CH2:2].N#[N:3]
broken C1–H4, C2–N3; formed C2–H4
barrier 31.7 kcal/mol

CC(C=[N+]=[N-:1])C[CH:2]1CC1>>CC1C=N[NH:1][C:2]2(CC2)C1
broken C2–H3; formed N1–C2, N1–H3
barrier 54.1 kcal/mol

C[CH:1]([CH2:2]C1CC1)[CH:3]=[N+]=[N-:4]>>C/[CH:1]=[CH:2]/C1CC1.[N+](#[CH:3])[NH-:4]
broken C1–C3, C2–H5; formed N4–H5
barrier 63.3 kcal/mol

C1CC1C[CH:2]([CH3:1])[CH:3]=[N+]=[N-:4]>>C1CC1C[CH:2]=[CH2:1].[N+](#[CH:3])[NH-:4]
broken C1–H5, C2–C3; formed N4–H5
barrier 65.8 kcal/mol

CC(C=[N+]=[N-:1])C[CH:2]1C[CH2:3]1>>C[C@H]1C=N[N:1]2[C@H:2](C1)C[CH2:3]2
broken C2–C3; formed N1–C2, N1–C3
barrier 67.5 kcal/mol

CC(C[CH:3]1C[CH2:4]1)[CH:1]=[N+]=[N-:2]>>C[C@H]1C[C@H:3]2C[CH2:4][N:2]=N[C@@H:1]12
broken C3–C4; formed C1–C3, N2–C4
barrier 69.7 kcal/mol